Easiest reactions found, calculated (gas phase, electronic energies; reactants and products apart; ±0.8 kcal/mol)

**CSC(=O)CC(F)F.FB(F)F**
  CSB(F)F.O=C(F)CC(F)F   activation energy 39.3 kcal/mol   ΔE = 34.5 kcal/mol
  CSC(=O)C(B(F)F)C(F)F.F   activation energy 71.8 kcal/mol   ΔE = 34.7 kcal/mol
**C1=CCC=C1.CSC(=O)CBr**
  CS[C@@]1(CBr)O[C@@H]2C=C[C@H]1C2   activation energy 27.5 kcal/mol   ΔE = -1.4 kcal/mol
  CSC(=O)[C@@H](Br)[C@H]1C=CCC1   activation energy 47.3 kcal/mol   ΔE = -22.2 kcal/mol
  O=C(CBr)SCC1C=CCC1   activation energy 56.3 kcal/mol   ΔE = -19.6 kcal/mol